Easiest reactions found, calculated (electronic energies, gas phase; reactants and products apart; from a machine-learned potential, ±0.4 kcal/mol)

reactant: C=C/C=C1/CN1.S=C=C1NS1
product: C1=CC2(CN2)S/C(=C2\NS2)C1
reaction energy: -61.8 kcal/mol
barrier: 4.4 kcal/mol

---

reactant: O=C(S)CCF
product: OC(=S)CCF
reaction energy: +2.2 kcal/mol
barrier: 31.6 kcal/mol

reactant: O=C(S)CCF
product: C=CC(=O)S.F
reaction energy: +11.8 kcal/mol
barrier: 59.0 kcal/mol

reactant: O=C(S)CCF
product: F.O=C1CCS1
reaction energy: +4.1 kcal/mol
barrier: 64.2 kcal/mol

reactant: O=C(S)CCF
product: O=C=CCF.S
reaction energy: +30.2 kcal/mol
barrier: 66.4 kcal/mol

reactant: O=C(S)CCF
product: O/C(S)=C/CF
reaction energy: +17.9 kcal/mol
barrier: 66.7 kcal/mol

reactant: O=C(S)CCF
product: C=C.O=C(F)S
reaction energy: +17.4 kcal/mol
barrier: 70.9 kcal/mol

reactant: O=C(S)CCF
product: O/C(S)=C\CF
reaction energy: +16.8 kcal/mol
barrier: 71.9 kcal/mol

reactant: O=C(S)CCF
product: CCF.O=C=S
reaction energy: -8.4 kcal/mol
barrier: 72.4 kcal/mol